Calculated reactions and barriers (gas phase, electronic energies; reactants and products apart)

reactant: CC1=C(F)[C:1](C)(N)[CH2:2]1
product: CC(/C(F)=[C:1](\C)N)=[CH2:2]
bonds: broken C1–C2
barrier: 29.3 ± 0.6 kcal/mol
reaction energy: -9.0 ± 0.6 kcal/mol

reactant: CC1([NH2:3])C[C:1](C)=[C:2]1F
product: C[C@@]12C[C@@H:1](C)[C@:2]1(F)[NH:3]2
bonds: broken N3–H4; formed C1–H4, C2–N3
barrier: 82.5 ± 0.6 kcal/mol
reaction energy: 9.3 ± 0.6 kcal/mol

reactant: C[C@H]([SiH3])[O:3][C@H:1](C)[OH:2]
product: CC([SiH3])[OH:3].C[CH:1]=[O:2]
bonds: broken C1–O3, O2–H4; formed O3–H4
barrier: 45.4 ± 0.5 kcal/mol
reaction energy: 14.2 ± 0.5 kcal/mol

reactant: C[C@H](O)[O:1][C@@H:2]([SiH3])[CH3:3]
product: CC(O)[OH:1].[SiH3][CH:2]=[CH2:3]
bonds: broken O1–C2, C3–H4; formed O1–H4
barrier: 65.4 ± 0.5 kcal/mol
reaction energy: 12.5 ± 0.5 kcal/mol

reactant: C[C@H]([SiH3])O[C@H:2]([CH3:1])[OH:3]
product: CC([SiH3])O[CH:2]=[CH2:1].[OH2:3]
bonds: broken C1–H4, C2–O3; formed O3–H4
barrier: 67.0 ± 0.5 kcal/mol
reaction energy: 19.8 ± 0.5 kcal/mol

reactant: C=C1SN[N:1]2C(=C)[N:2]2C1=S
product: C=C1S[NH+]=[N:1]C(=C)[N:2]=C1[S-]
bonds: broken N1–N2
barrier: 15.1 ± 2.1 kcal/mol
reaction energy: -12.9 ± 2.1 kcal/mol

reactant: C=C1S[NH:1]N2C(=[CH2:2])N2C1=S
product: C=C1S[N:1]=[N+]2[C-]([CH3:2])N2C1=S
bonds: broken N1–H3; formed C2–H3
barrier: 43.7 ± 0.7 kcal/mol
reaction energy: 28.0 ± 0.8 kcal/mol

reactant: CN1CN[CH:5]=[CH:4]1.CS[CH:3]1C(=[CH2:1])[O:2]1
product: C[S+]=[C:3]=C([CH2:1][CH:4]1N(C)CN[CH2:5]1)[O-:2]
bonds: broken O2–C3, C3–H6; formed C1–C4, H6–C5
barrier: 37.2 ± 0.9 kcal/mol
reaction energy: -17.9 ± 0.8 kcal/mol

reactant: C1ON[CH:3]=[CH:2]1.CC(CF)C[SH:1]
product: C[C@H](CF)C[S:1][C@H:3]1NOC[CH2:2]1
bonds: broken S1–H4; formed S1–C3, H4–C2
barrier: 32.8 ± 0.8 kcal/mol
reaction energy: -24.5 ± 0.8 kcal/mol

reactant: N[C@@H]1CS[C@@H:2]([CH3:1])[O:3]C1=O
product: NC(CS[CH:2]=[CH2:1])C(=O)[OH:3]
bonds: broken C1–H4, C2–O3; formed O3–H4
barrier: 54.5 ± 0.6 kcal/mol
reaction energy: 6.7 ± 0.6 kcal/mol

reactant: C[C@H]1O[C:1](=[O:2])[C@H]([NH2:3])CS1
product: C[C@H]1O[C@@:1]2([OH:2])[C@@H](CS1)[NH:3]2
bonds: broken N3–H4; formed C1–N3, O2–H4
barrier: 62.8 ± 0.6 kcal/mol
reaction energy: 29.4 ± 0.6 kcal/mol

reactant: N[C@@H]1C[S:3][C@@H:2]([CH3:1])OC1=O
product: NC(C[SH:3])C(=O)O[CH:2]=[CH2:1]
bonds: broken C1–H4, C2–S3; formed S3–H4
barrier: 67.1 ± 0.7 kcal/mol
reaction energy: 14.2 ± 0.6 kcal/mol

reactant: C[C@@H:1]1SC[C@@H](N)[C:3](=O)[O:2]1
product: C[C:1](SCC(N)[CH:3]=O)=[O:2]
bonds: broken C1–H4, O2–C3; formed C3–H4
barrier: 67.8 ± 0.6 kcal/mol
reaction energy: 6.5 ± 0.6 kcal/mol

reactant: C[C@H]1OC(=O)[C@H:1](N)[CH2:2][S:3]1
product: CC(OC(=O)[C:1](N)=[CH2:2])[SH:3]
bonds: broken C1–H4, C2–S3; formed S3–H4
barrier: 68.3 ± 0.7 kcal/mol
reaction energy: 4.9 ± 0.6 kcal/mol

reactant: C[C@@H]1SC[C@@H:3](N)[C:2](=O)[O:1]1
product: CC(SC[C:3](N)=[C:2]=O)[OH:1]
bonds: broken O1–C2, C3–H4; formed O1–H4
barrier: 73.9 ± 0.6 kcal/mol
reaction energy: 30.1 ± 0.6 kcal/mol

reactant: CCSS[C:1](C)([OH:2])[N:3](C)C
product: CCSS[C:1](C)=[O:2].C[NH:3]C
bonds: broken C1–N3, O2–H4; formed N3–H4
barrier: 36.0 ± 0.7 kcal/mol
reaction energy: 6.8 ± 0.7 kcal/mol

reactant: CCS[S:1][C:2](O)(N(C)C)[CH3:3]
product: CCS[SH:1].CN(C)[C:2](O)=[CH2:3]
bonds: broken S1–C2, C3–H4; formed S1–H4
barrier: 37.8 ± 0.7 kcal/mol
reaction energy: 22.2 ± 0.7 kcal/mol

reactant: CCSS[C:1](N(C)C)([CH3:2])[OH:3]
product: CCSS[C:1](N(C)C)=[CH2:2].[OH2:3]
bonds: broken C1–O3, C2–H4; formed O3–H4
barrier: 55.4 ± 0.7 kcal/mol
reaction energy: 16.1 ± 0.7 kcal/mol

reactant: CCSSC(O)([CH3:1])[N:2](C)C
product: CCSSC(O)([CH2-:1])[NH+:2](C)C
bonds: broken C1–H3; formed N2–H3
barrier: 67.5 ± 0.7 kcal/mol
reaction energy: 58.0 ± 0.7 kcal/mol

reactant: CCSS[C:1](N(C)C)([CH3:2])[OH:3]
product: CCSS[C:1](N(C)C)=[O:3].[CH4:2]
bonds: broken C1–C2, O3–H4; formed C2–H4
barrier: 76.0 ± 0.7 kcal/mol
reaction energy: -6.8 ± 0.7 kcal/mol

reactant: COC(=O)C(=O)OC(=[O:1])[PH:2]Cl
product: COC(=O)C(=O)O/C([OH:1])=[P:2]\Cl
bonds: broken P2–H3; formed O1–H3
barrier: 52.4 ± 0.8 kcal/mol
reaction energy: 11.4 ± 0.8 kcal/mol